Computed reactions and their energies (electronic energies, gas phase; machine-learned potential, ±0.6 kcal/mol)

reactant: SC1CC2=C1CN=N2
product: C=C1N=NC/C1=C\S
reaction energy: -26.9 kcal/mol

reactant: SC1CC2=C1CN=N2
product: SC1CC2=NNC=C21
reaction energy: -24.8 kcal/mol

reactant: SC1CC2=C1CN=N2
product: S[C@@H]1CC2=NN=C[C@H]21
reaction energy: -12.2 kcal/mol

reactant: SC1CC2=C1CN=N2
product: S[C@@H]1CC2=NN=C[C@@H]21
reaction energy: -10.9 kcal/mol

reactant: SC1CC2=C1CN=N2
product: C1C2=NNC[C@@]23S[C@@H]13
reaction energy: -2.6 kcal/mol

reactant: SC1CC2=C1CN=N2
product: C1[C@@H]2N=NC[C@@]23S[C@@H]13
reaction energy: -13.3 kcal/mol